[3,3] sigmatropic shift: 10 computed examples (electronic energies, gas phase; closed-shell steps only; ±0.6 kcal/mol)

barrier in kcal/mol
C#CC(C)OC#CC → CC=C=CC(C)=C=O: 20
C=NCB(C)C#CC → C=NCC(C)=C=BC: 37
C=C=C(F)C(C)(C)C#N → CC(C)=C=NCC#CF: 59
O=C1CCN1OC#CF → O=C=C(F)OC1=NCC1: 19
CC/C=C\OC(F)C#N → CCC(C=O)N=C=CF: 50
O=C[C@@H]1[C@@H]2C=C[C@@]1(O)C2 → OC1=C[C@H]2OC=C[C@H]2C1: 19
COC#CCN1C=C1 → C=C=C(OC)C1C=N1: 9
C=CCC(O)/C=C(/C)F → C=CCC(C)(F)/C=C\O: 45
C=C=NC(C)(CC)N=C=C → C=C(CC#N)/N=C(/C)CC: 18
C=CCON=S → C=CCSN=O: 30